Calculated relative energies of isomers, kcal/mol (gas phase, electronic energies; best shapes found; ±0.6 kcal/mol)

isomer,energy
O=C(CCCO)Cc1ccco1,0.0
OCCC/C(O)=C\c1ccco1,7.3
OCCCC1=C[C@@H]2OC=C[C@@H]2O1,15.3
O=CC=C=CCC(=O)CCCO,30.1
O=C1C[C@@H](CO)[C@@H]2C=C[C@@H](C1)O2,56.5

isomer,energy
N#C/C=C(/O)CCN,0.0
N#CCC(=O)CCN,0.1
N#CC/C(O)=C/CN,6.1
N#CCC1(O)CCN1,12.3
N#CC/C(O)=C\CN,12.7
N=C=CC(=O)CCN,19.4